Calculated reaction path (gas phase, no zero-point energy; ±0.6 kcal/mol)

CCOC(C)(S)NN → CC(=S)NN.CCO (loss of ethanol)

Start (Å)
C -0.594 -2.312 -1.355
C -0.876 -0.913 -0.862
O 0.212 -0.525 -0.032
C 0.018 0.590 0.817
C -0.566 1.794 0.098
S -1.123 0.167 2.190
N 1.299 0.927 1.398
N 2.354 1.078 0.453
H -0.543 -3.004 -0.518
H 0.352 -2.345 -1.890
H -1.385 -2.636 -2.030
H -1.804 -0.886 -0.285
H -0.970 -0.220 -1.701
H -0.648 2.618 0.802
H 0.093 2.087 -0.718
H -1.550 1.577 -0.307
H -0.525 -1.001 2.458
H 1.574 0.190 2.034
H 2.194 0.476 -0.347
H 2.360 2.039 0.145

Saddle point (Å), 33.0 kcal/mol above the start
C -0.617 -2.421 -1.241
C -0.798 -0.986 -0.803
O 0.131 -0.710 0.251
C 0.029 0.786 1.062
C -0.633 1.764 0.134
S -0.909 0.110 2.421
N 1.334 1.094 1.401
N 2.290 1.228 0.368
H -0.814 -3.100 -0.413
H 0.398 -2.590 -1.592
H -1.310 -2.654 -2.048
H -1.814 -0.814 -0.436
H -0.601 -0.297 -1.625
H -0.733 2.700 0.681
H -0.041 1.944 -0.762
H -1.625 1.425 -0.142
H -0.410 -0.981 1.331
H 1.682 0.506 2.143
H 2.099 0.541 -0.356
H 2.218 2.154 -0.028

Product (Å), -5.0 kcal/mol from the start
C -0.586 -2.829 -1.244
C -0.411 -1.332 -1.382
O 0.598 -0.830 -0.510
C -0.192 1.128 1.560
C -0.835 1.992 0.517
S -1.051 0.134 2.567
N 1.145 1.190 1.636
N 1.996 1.688 0.640
H -0.904 -3.084 -0.234
H 0.353 -3.341 -1.451
H -1.344 -3.191 -1.938
H -1.358 -0.821 -1.192
H -0.085 -1.072 -2.387
H -0.497 3.025 0.607
H -0.562 1.633 -0.475
H -1.911 1.950 0.632
H 0.313 -1.023 0.390
H 1.591 0.594 2.315
H 1.778 1.208 -0.228
H 1.839 2.680 0.527

Changing bonds at start, saddle and product (Å; atoms numbered as listed): O3-C4 1.41, 1.71, 2.96; S6-H17 1.34, 1.62, 2.82; O3-H17 2.64, 1.24, 0.96


CC1=NC(F)P(C)N1C → CC1=NC(C)P(F)N1C

Start (Å)
C 1.479 -0.053 1.804
C 0.927 0.169 0.436
N 1.339 1.140 -0.303
C 0.762 1.067 -1.617
F 1.749 0.674 -2.514
P -0.624 -0.187 -1.587
C -1.937 0.996 -1.070
N -0.031 -0.693 -0.049
C -0.486 -1.871 0.664
H 2.126 0.777 2.062
H 2.061 -0.976 1.829
H 0.682 -0.144 2.541
H 0.405 2.042 -1.947
H -2.255 1.565 -1.945
H -2.797 0.442 -0.697
H -1.583 1.681 -0.300
H -1.023 -2.512 -0.032
H 0.354 -2.438 1.062
H -1.157 -1.619 1.486

Saddle point (Å), 32.9 kcal/mol above the start
C 1.551 0.061 1.741
C 0.909 0.280 0.420
N 1.276 1.348 -0.346
C 0.650 1.286 -1.498
F 1.362 -0.544 -2.315
P -0.534 -0.060 -1.691
C -2.012 0.869 -0.932
N 0.013 -0.539 -0.071
C -0.475 -1.718 0.625
H 2.119 0.944 2.009
H 2.232 -0.790 1.676
H 0.813 -0.157 2.511
H 0.869 2.028 -2.254
H -2.476 1.458 -1.724
H -2.746 0.132 -0.605
H -1.761 1.525 -0.098
H -1.053 -2.316 -0.074
H 0.360 -2.315 0.984
H -1.108 -1.435 1.465

Product (Å), -29.7 kcal/mol from the start
C 1.186 -0.273 1.914
C 0.601 0.074 0.587
N 0.697 1.237 0.072
C -0.037 1.299 -1.193
F 0.887 -0.792 -2.489
P -0.473 -0.428 -1.697
C -1.278 2.166 -1.018
N -0.109 -0.910 -0.125
C -0.291 -2.260 0.383
H 1.701 0.598 2.304
H 1.890 -1.100 1.825
H 0.406 -0.574 2.614
H 0.610 1.718 -1.966
H -1.815 2.279 -1.959
H -1.954 1.724 -0.286
H -0.986 3.150 -0.656
H -0.881 -2.822 -0.337
H 0.663 -2.771 0.516
H -0.824 -2.254 1.332

Changing bonds at start, saddle and product (Å; atoms numbered as listed): C4-F5 1.39, 2.13, 2.63; P6-C7 1.84, 1.90, 2.80; C4-C7 2.75, 2.75, 1.52; F5-P6 2.69, 2.05, 1.62